Calculated reactions, lowest barriers found (gas phase, electronic energies; products apart; from a machine-learned potential, ±0.6 kcal/mol)

Reactions of CC(=O)NCC(=O)C[SiH3]
→ C=C(CNC(C)=O)O[SiH3]: Ea = 33.2 kcal/mol, ΔE = -6.8 kcal/mol
→ CC(=O)N/C=C(\O)C[SiH3]: Ea = 37.5 kcal/mol, ΔE = 7.7 kcal/mol
→ C=C1CNC(C)(O[SiH3])O1: Ea = 39.7 kcal/mol, ΔE = 0.8 kcal/mol
→ CC1=NCC(O)(C[SiH3])O1: Ea = 46.9 kcal/mol, ΔE = 9.6 kcal/mol
→ CC1(O)NC/C(=C/[SiH3])O1: Ea = 47.4 kcal/mol, ΔE = 20.4 kcal/mol
→ C=C1NCC(O)(C[SiH3])O1: Ea = 59.5 kcal/mol, ΔE = 24.0 kcal/mol
→ CC(=O)NC/C(O)=C/[SiH3]: Ea = 64.4 kcal/mol, ΔE = 11.1 kcal/mol
→ C.O=C=NCC(=O)C[SiH3]: Ea = 89.7 kcal/mol, ΔE = 17.3 kcal/mol